Retro-[2+2] cycloaddition, calculated (gas phase, no zero-point energy; products apart; closed-shell steps only)

barrier, reaction energy in eV
CO[Si](C)(C)C1(N)CCS1>>C=C.CO[Si](C)(C)C(N)=S  2.49 ± 0.03  0.44 ± 0.03
C#C[C@H]1CO[C@@H]1C>>C#CC=C.CC=O  2.50 ± 0.09  0.19 ± 0.01
NO[C@H]1N[C@@H](C(=O)CCS)O1>>N=CON.O=CC(=O)CCS  1.27 ± 0.03  0.11 ± 0.03
C[C@H](O)[C@@]1(S)CCO1>>C=C.CC(O)C(=O)S  2.54 ± 0.02  -0.03 ± 0.03
C[C@H]1CO[C@]1(ON)SCN>>C=CC.NCSC(=O)ON  2.29 ± 0.03  -0.39 ± 0.03
CC/N=C1/CCC1Br>>C=C=NCC.C=CBr  2.85 ± 0.03  1.39 ± 0.02